Calculated relative energies of isomers, kcal/mol (electronic energies, gas phase; best shapes found; machine-learned potential)

CC[C@@]1(Cl)ON=CC[C@H]1O < O=NC[C@@H]1CC[C@H](Cl)[C@@H]1O < CC[C@H](Cl)[C@H](O)/C=C\N=O < CC[C@H](Cl)[C@@H]1O[C@@H]1/C=[NH+]/[O-]
0.0, 10.8 ± 0.7, 24.4 ± 0.7, 33.1 ± 0.7

C/C=C/C1=CNCS1 < C=C/C=C1\CNCS1 < C=[NH+]/C=C([S-])/C=C/C < C[C@H]1C=C2SCN[C@@H]21 < C/C=C/C1[C]NCS1
0.0, 1.7 ± 0.6, 18.7 ± 0.6, 19.8 ± 0.6, 31.6 ± 0.6

O=CO/[SiH]=N/C(=O)Br < O=C=NO[C@H]1O[Si@H]1Br < O=C[SiH]1ON1C(=O)Br < O=C(Br)N1O[C@H]2O[Si@H]21
0.0, 52.0 ± 0.6, 58.6 ± 0.6, 77.3 ± 0.6

CC[C@](O)(C=N)[C@H](C)Cl < CC[C@@](Cl)(C=N)[C@@H](C)O < CC[C@]1(O)[C@@H](N)C[C@@H]1Cl
0.0, 2.8 ± 0.6, 7.2 ± 0.6

CC(=O)[C@H](C)[C@H](C)O < C/C=C(/C)C(C)(O)O < C/C(O)=C(/C)C(C)O < C[C@H]1O[C@]1(C)[C@H](C)O
0.0, 9.3 ± 0.3, 13.6 ± 0.3, 22.4 ± 0.3

C=C(CO)/C(Cl)=N/N < C=C=C(Cl)N(N)CO < C=C=C(N)N(Cl)CO
0.0, 34.6 ± 0.6, 36.1 ± 0.6